[R]COC(=S)CC(C)=O: calculated barriers against R (gas phase, no zero-point energy; products apart; closed-shell steps only; lowest routes found; machine-learned potential, ±0.03 eV)

R = ethynyl: C#CCOC(=S)CC(C)=O → C#CCO.CC(=O)C=C=S

R,barrier / eV,reaction energy / eV
ethynyl,2.95,1.20
carboxy,3.03,1.01
methylsulfonyl,3.17,1.05
cyano,3.28,1.15
aminomethyl,3.31,1.21